Calculated reactions and barriers (electronic energies, gas phase; products apart; from a machine-learned potential, ±1.5 kJ/mol)

CC[C:3](C)([CH:2]=C=[CH:1]C)[OH:4]>>CC[C:3](C)=[O:4].C[CH2:1]C#[CH:2]
broken C2–C3, O4–H5; formed C1–H5
Ea = 190 kJ/mol, reaction energy 50 kJ/mol

CC=C=C[C:1](C)([OH:2])[CH2:3]C>>CC=C=C/[C:1](C)=[CH:3]\C.[OH2:2]
broken C1–O2, C3–H4; formed O2–H4
Ea = 286 kJ/mol, reaction energy 45 kJ/mol

CC=[C:1]=[CH:2]C(C)(CC)[OH:3]>>C/C=[CH:1]/[C@@H:2]1[C@@](C)(CC)[O:3]1
broken O3–H4; formed C1–H4, C2–O3
Ea = 296 kJ/mol, reaction energy -11 kJ/mol

CC=C=[CH:1][C:2](C)(CC)[OH:3]>>CC=C=[C:1]=[C:2](C)CC.[OH2:3]
broken C1–H4, C2–O3; formed O3–H4
Ea = 297 kJ/mol, reaction energy 82 kJ/mol

CC=C=C[C:1](C)([OH:2])[CH2:3]C>>CC=C=C/[C:1](C)=[CH:3]/C.[OH2:2]
broken C1–O2, C3–H4; formed O2–H4
Ea = 305 kJ/mol, reaction energy 44 kJ/mol

CC=C=C[C:1](CC)([CH3:2])[OH:3]>>CC=C=C[C:1](CC)=[O:3].[CH4:2]
broken C1–C2, O3–H4; formed C2–H4
Ea = 364 kJ/mol, reaction energy 21 kJ/mol